[R]C=C=C with phosphaethene (addition): computed barriers for 13 substituents R (gas phase, electronic energies; relative to separate molecules; lowest routes found; from a machine-learned potential, ±0.5 kcal/mol)

R = hydroxymethyl: C=C=CCO.C=P → CPCC#CCO

barrier, kcal/mol
C=C=C[SiH3].C=P → CPCC#C[SiH3]: 12.7
C=C=CB(O)O.C=P → CPCC#CB(O)O: 14.1
C#CC=C=C.C=P → C#CC#CCPC: 14.2
C=C=CN(C)C.C=P → CPCC#CN(C)C: 14.7
C=C=CCC(=O)O.C=P → CPCC#CCC(=O)O: 15.1
C#CCC=C=C.C=P → C#CCC#CCPC: 15.2
C=C=CS.C=P → CPCC#CS: 15.2
C=C=CCCl.C=P → CPCC#CCCl: 15.5
C=C=C.C=P → C#CCPC: 15.6
C=C=CCC(C)=O.C=P → CPCC#CCC(C)=O: 15.8
C=C=CS(C)(=O)=O.C=P → CPCC#CS(C)(=O)=O: 16.5
C=C=CCO.C=P → CPCC#CCO: 16.9
C=C=CBr.C=P → CPCC#CBr: 17.3